Calculated barriers (gas phase, no zero-point energy; from a machine-learned potential, ±0.4 kcal/mol)

C[C@H]1O[CH:1]=C[O:2][C@:3]1(C)[OH:4]>>CC(O[CH2:1]C=[O:2])[C:3](C)=[O:4]
broken O2–C3, O4–H5; formed C1–H5
Ea = 43.1 kcal/mol

C[C@H]1OC=C[O:1][C@:2]1(C)[OH:3]>>CC(O/C=C\[OH:1])[C:2](C)=[O:3]
broken O1–C2, O3–H4; formed O1–H4
Ea = 47.2 kcal/mol

C[C@H]1OC=CO[C@:1]1([CH3:2])[OH:3]>>CC1OC=CO[C:1]1=[O:3].[CH4:2]
broken C1–C2, O3–H4; formed C2–H4
Ea = 85.3 kcal/mol